Addition, calculated (gas phase, electronic energies; relative to separate molecules; closed-shell steps only; ±3 kJ/mol)

(barrier, reaction energy; kJ/mol)
CC(=O)C(F)Cl.CSNCBr → C[C@@](O)(CSNCBr)[C@@H](F)Cl: 314, -65
NC1=CCOC1.O=C=CC(=S)Cl → O=C=CC(S)(Cl)NC1=CCOC1: 131, -24
C=CSN=N.OCNOCF → N=NSCCN(CO)OCF: 212, -82
C=CC(=C)S.CCSC(C)Cl → C=C(S)CCC(C)(Cl)SCC: 331, -92
CCCC(=S)S.CSOC(C)=O → C=C(OSC)OC(S)(S)CCC: 169, 99
CB(S)C=O.S=C1CC=C1S → CB(S)COC1CC(=S)C1=S: 100, -43